Calculated relative energies of isomers, kcal/mol (gas phase, electronic energies; best shapes found)

isomer,energy
CNCCN(C=N)C(C)=O,0.0
CC1(O)CNCCN1C=N,2.1 ± 0.7
C[C@]1(O)CN2CCN1[C@H]2N,10.2 ± 0.7
C=NCC(C)(O)N(C)C=N,21.6 ± 0.7

---

isomer,energy
CC(C)(N)F,0.0
CC(F)CN,11.8 ± 0.3
NCCCF,16.2 ± 0.3
C[C-](F)C[NH3+],84.4 ± 0.3

---

isomer,energy
O=c1[nH]nccc1O,0.0
O=c1cc[nH]nc1O,6.4 ± 0.6
O=c1cc[nH][nH]c1=O,22.5 ± 0.6
N=CC1OC(=N)C1=O,38.1 ± 0.6
O=C1NNC=C=C1O,68.5 ± 0.6

---

isomer,energy
C=C=CC(C)(N)C(=O)F,0.0
C#C[C@H]1[C@@](C)(N)[C@]1(O)F,29.8 ± 0.6
C#CCO/C(F)=C(/C)N,35.0 ± 0.6

---

isomer,energy
C/C=C/C(C(=O)Cl)=C(\C)F,0.0
C=C(F)/C(=C/CC)C(=O)Cl,2.7 ± 0.7
C=C(F)C(/C=C/C)=C(/O)Cl,17.1 ± 0.7
C=C/C=C(\C(=C)F)C(O)Cl,18.3 ± 0.7
C/C=C/C1=C(F)CC1(O)Cl,19.0 ± 0.7
C=C(F)C1=C[C@H](C)[C@@]1(O)Cl,20.4 ± 0.7

---

isomer,energy
CSC(C)(C)C(C)(C)Cl,0.0
CSC(C)(Cl)C(C)(C)C,1.0 ± 0.6
CSC(CCl)C(C)(C)C,3.1 ± 0.6

---

isomer,energy
C=N/N=C/CN1CCOC1,0.0
C=CN(CO)CC1CN=N1,9.1 ± 0.7
C1CN(CC2CN=N2)CO1,10.3 ± 0.7

---

isomer,energy
C#CCC(CN)NC(C)=O,0.0
C#CCC(CN)/N=C(/C)O,10.0 ± 0.7
C[C@]1(O)C=C=C[C@H](CN)N1,35.4 ± 0.7
[CH-]=C1CC(NC(C)=O)C[NH2+]1,38.0 ± 0.7

---

isomer,energy
CC(=O)N/C=C/OS(C)(=O)=O,0.0
CC(=O)/N=C/COS(C)(=O)=O,5.5 ± 0.8
C/C(O)=N\C=C\OS(C)(=O)=O,9.8 ± 0.8
C=S(=O)(O)O/C=C/NC(C)=O,46.8 ± 0.8

---

isomer,energy
C/C=C/C(N=O)=C(\C)S,0.0
C[C@]1(S)/C(=N/O)[C@@H]2C[C@@H]21,4.2 ± 0.6
CC(=S)C(C)C=C=NO,4.5 ± 0.6
C[C@H]1C[C@]2(N=O)S[C@]12C,6.4 ± 0.6
C[C@H]1C=C(N=O)[C@]1(C)S,12.3 ± 0.6